Partners for O=C1C=C(C2CCC2)C(=O)O1: lowest computed barriers found (electronic energies, gas phase; relative to separate molecules; ±4 kJ/mol)

barrier and reaction energy in kJ/mol
methylborane → CB[C@@H]1C(=O)OC(=O)[C@H]1C1CCC1   4   -132
hydrogen chloride → O=C1OC(O)(Cl)C=C1C1CCC1   104   +7
ozone → O=C1OC(=O)[C@@]2(C3CCC3)OOO[C@@H]12   29   -191
vinyl alcohol → O=CCC1(C2CCC2)CC(=O)OC1=O   107   -126
hydrogen bromide → O=C1OC(O)(Br)C=C1C1CCC1   80   +1